Calculated reactions, lowest barriers found (electronic energies, gas phase; reactants and products apart)

Reactions of CN=C=C(C=C=CN)OC
1. C#C/C=C(OC)\C(N)=N\C; barrier 43.4 ± 0.7 kcal/mol, ΔE -23.1 ± 0.7 kcal/mol  ([1,5] shift of a group)
2. C[N+]#CC(C=C=C[NH-])OC; barrier 68.7 ± 0.7 kcal/mol, ΔE +43.2 ± 2.1 kcal/mol  ([1,5] hydrogen shift)
Reactions of CC1=C/C(=C(\N)CN)S1
1. CC(=S)C=C=C(N)CN; barrier 35.2 ± 0.6 kcal/mol, ΔE +8.5 ± 0.7 kcal/mol  (ring opening)
2. CC1=[S+][C-](C(=N)CN)C1; barrier 58.0 ± 0.6 kcal/mol, ΔE +33.8 ± 0.6 kcal/mol  ([1,4] hydrogen shift)
3. CC1C=C(C(=N)CN)S1; barrier 68.2 ± 0.6 kcal/mol, ΔE -2.0 ± 0.6 kcal/mol  ([1,5] hydrogen shift)
4. C[C@H]1C=C([C@@]2(N)CN2)S1; barrier 80.6 ± 0.7 kcal/mol, ΔE +13.5 ± 0.6 kcal/mol
Reactions of N=CSCN.ON1COCS1
1. NCSC(N)ON1COCS1; barrier 31.7 ± 0.8 kcal/mol, ΔE -12.9 ± 0.8 kcal/mol  (addition)
Reactions of CCC1(C)C=C1PS
1. CC/C(C)=C\C#[PH]S; barrier 28.3 ± 0.6 kcal/mol, ΔE +17.2 ± 0.6 kcal/mol  (ring opening)
2. CCC1(C)CC1=[PH]=S; barrier 38.5 ± 0.6 kcal/mol, ΔE -11.4 ± 0.6 kcal/mol  ([1,4] hydrogen shift)
3. C.CCC1=CC/1=P\S; barrier 73.8 ± 0.6 kcal/mol, ΔE +14.2 ± 0.6 kcal/mol  (loss of methane)
4. CC.CC1=CC/1=P\S; barrier 79.2 ± 0.6 kcal/mol, ΔE +16.5 ± 0.6 kcal/mol  (loss of ethane)